Isomers, calculated energies in kcal/mol (gas phase, electronic energies; best shapes found; ±0.8 kcal/mol)

isomer,energy
CO[C@H]1CSC(=N)[C@H]1C,0.0
COC1CSC(N)=C1C,5.7
CO[C@H](CS)[C@@H](C)C#N,6.2
COC(CS)C(C)=C=N,31.7

isomer,energy
Nc1ccc(NC(=O)NCl)cc1,0.0
Nc1ccc(/N=C(/O)NCl)cc1,12.8
Nc1ccc([NH2+]/C([O-])=N/Cl)cc1,23.1
NC1=CC/C(=N/C(=O)NCl)C=C1,27.6
NC1=CC/C(=[NH+]\C([O-])=N\Cl)C=C1,41.2
NC1=CC/C(=[NH+]/C([O-])=N/Cl)C=C1,44.2